Calculated reactions, lowest barriers found (electronic energies, gas phase; products apart; closed-shell steps only)

reaction, barrier, reaction energy (eV)
OC/N=N\C[SiH3] >> [CH2-]/[N+]([SiH3])=N\CO  1.08 ± 0.02  -0.09 ± 0.02
OC/N=N\C[SiH3] >> C=O.C[SiH3].N#N  1.45 ± 0.02  -2.04 ± 0.02
OC/N=N\C[SiH3] >> C=NN=C.O[SiH3]  1.69 ± 0.02  -0.95 ± 0.02
OC/N=N\C[SiH3] >> C=O.N=NC[SiH3]  1.71 ± 0.02  0.46 ± 0.02
OC/N=N\C[SiH3] >> C=N/N=C/O.[SiH4]  2.02 ± 0.02  0.11 ± 0.02
OC/N=N\C[SiH3] >> OC/N=[NH+]\C[SiH2-]  2.27 ± 0.02  1.45 ± 0.09
OC/N=N\C[SiH3] >> OCNN1C[SiH2]1  2.64 ± 0.02  0.03 ± 0.02
OC/N=N\C[SiH3] >> C=N/N=C/[SiH3].O  2.85 ± 0.02  0.00 ± 0.02
CN(O)C1(C)CC(=O)O1 >> C/C(CC(=O)O)=[N+](\C)[O-]  0.55 ± 0.03  -0.51 ± 0.03
CN(O)C1(C)CC(=O)O1 >> C=C(C)N(C)O.O=C=O  0.69 ± 0.03  -0.31 ± 0.03
CN(O)C1(C)CC(=O)O1 >> C=C=O.CC(=O)N(C)O  1.84 ± 0.03  0.75 ± 0.03
CN(O)C1(C)CC(=O)O1 >> CN1OC(=O)CC1(C)O  2.06 ± 0.03  -0.60 ± 0.03
CN(O)C1(C)CC(=O)O1 >> C=NC1(C)CC(=O)O1.O  2.68 ± 0.03  -0.96 ± 0.03
CN(O)C1(C)CC(=O)O1 >> CN1CC(=O)OC1(C)O  3.08 ± 0.09  -2.04 ± 0.03
C=C(CCN(C)S)ON >> CN(S)CCC1(C)NO1  3.36 ± 0.03  -0.04 ± 0.03
C=C(CCN(C)S)ON >> C#CCCN(C)S.NO  3.69 ± 0.03  1.45 ± 0.03
FC1(F)CCCS1 >> F.FC1=CCCS1  2.65 ± 0.02  0.97 ± 0.02
FC1(F)CCCS1 >> C=CCC(F)(F)S  3.38 ± 0.09  0.89 ± 0.02
FC1(F)CCCS1 >> FC(F)=CCCS  3.58 ± 0.02  1.04 ± 0.02
FC1(F)CCCS1 >> FCCCC(F)=S  3.78 ± 0.02  0.73 ± 0.02
FC1(F)CCCS1 >> FC(F)C1CCS1  4.72 ± 0.02  0.73 ± 0.02
C[C@H]1O[C@@]1(C)N=O >> CC#[N+][O-].CC=O  1.27 ± 0.02  -0.09 ± 0.02
C[C@H]1O[C@@]1(C)N=O >> C=CO/C(C)=N\O  1.36 ± 0.02  -0.74 ± 0.02
C[C@H]1O[C@@]1(C)N=O >> CC1=NOC(C)O1  1.61 ± 0.09  -1.77 ± 0.02
C[C@H]1O[C@@]1(C)N=O >> CC(=O)C(C)N=O  2.31 ± 0.09  -0.89 ± 0.02
CC/C=C(\C)N(C)C(C)OC >> CC/C=C(\C)[NH+](C)[C-](C)OC  3.77 ± 0.04  2.74 ± 0.03